Computed reactions, easiest found (electronic energies, gas phase; reactants and products apart; closed-shell steps only; machine-learned potential)

reactant: ClC1=CCSS1.OC1OCCO1
product: ClC1(OC2OCCO2)CCSS1
reaction energy: -77 ± 4 kJ/mol
barrier: 217 ± 4 kJ/mol

reactant: ClC1=CCSS1.OC1OCCO1
product: Cl[C@H]1SSC[C@@H]1OC1OCCO1
reaction energy: -72 ± 4 kJ/mol
barrier: 228 ± 4 kJ/mol

* * *

reactant: ClCC1=CCNO1
product: O=C(CCl)C1CN1
reaction energy: -105 ± 2 kJ/mol
barrier: 152 ± 9 kJ/mol

reactant: ClCC1=CCNO1
product: C=C1ONCC1Cl
reaction energy: -7 ± 2 kJ/mol
barrier: 218 ± 9 kJ/mol

reactant: ClCC1=CCNO1
product: C=C1C=CNO1.Cl
reaction energy: 40 ± 2 kJ/mol
barrier: 262 ± 2 kJ/mol

* * *

reactant: C=C1C=C(Cl)[C]S1
product: C=C=CC(Cl)=C=S
reaction energy: 7 ± 2 kJ/mol
barrier: 108 ± 2 kJ/mol

reactant: C=C1C=C(Cl)[C]S1
product: ClC1=C[C@]23C[C@]12S3
reaction energy: 112 ± 2 kJ/mol
barrier: 238 ± 2 kJ/mol

* * *

reactant: FC1=CC2CN12
product: FC1=N[C@H]2C[C@@H]12
reaction energy: -54 ± 2 kJ/mol
barrier: 96 ± 2 kJ/mol

reactant: FC1=CC2CN12
product: FC1=NCC=C1
reaction energy: -245 ± 2 kJ/mol
barrier: 118 ± 9 kJ/mol

reactant: FC1=CC2CN12
product: FC12C=CN1C2
reaction energy: 12 ± 2 kJ/mol
barrier: 171 ± 2 kJ/mol

* * *

reactant: C#CC(=S)SCONC
product: C=C=C=S.CNOC=S
reaction energy: 62 ± 3 kJ/mol
barrier: 194 ± 3 kJ/mol

reactant: C#CC(=S)SCONC
product: C#CC(=S)SCO.C=N
reaction energy: -85 ± 3 kJ/mol
barrier: 235 ± 3 kJ/mol

reactant: C#CC(=S)SCONC
product: C#CC(=S)S[CH-]O[NH2+]C
reaction energy: 238 ± 3 kJ/mol
barrier: 240 ± 3 kJ/mol

* * *

reactant: N[SiH2]CC=O
product: C=CO[SiH2]N
reaction energy: -59 ± 2 kJ/mol
barrier: 106 ± 2 kJ/mol

reactant: N[SiH2]CC=O
product: OC1C[SiH2]N1
reaction energy: 60 ± 1 kJ/mol
barrier: 237 ± 2 kJ/mol

reactant: N[SiH2]CC=O
product: C=C=O.N[SiH3]
reaction energy: 138 ± 1 kJ/mol
barrier: 238 ± 1 kJ/mol

reactant: N[SiH2]CC=O
product: N[SiH2]/C=C\O
reaction energy: 31 ± 1 kJ/mol
barrier: 257 ± 1 kJ/mol

* * *

reactant: C=C(C)C[SiH2]c1cccs1
product: C=C(C)C.[SiH-]=C1C=CC=[S+]1
reaction energy: 198 ± 3 kJ/mol
barrier: 227 ± 3 kJ/mol

reactant: C=C(C)C[SiH2]c1cccs1
product: C=C1C[SiH2][C@H]2SC=C[C@@H]2C1
reaction energy: 32 ± 3 kJ/mol
barrier: 252 ± 3 kJ/mol

* * *

reactant: C=C/C(=C\C)C(C)S
product: CC=C1[C@H](C)S[C@H]1C
reaction energy: -18 ± 2 kJ/mol
barrier: 183 ± 9 kJ/mol

reactant: C=C/C(=C\C)C(C)S
product: C[C@H](S)C1=CC[C@H]1C
reaction energy: 29 ± 2 kJ/mol
barrier: 203 ± 2 kJ/mol

reactant: C=C/C(=C\C)C(C)S
product: C=C[C@]1(CC)S[C@H]1C
reaction energy: -14 ± 2 kJ/mol
barrier: 212 ± 9 kJ/mol

reactant: C=C/C(=C\C)C(C)S
product: CC=C=CC.CC=S
reaction energy: 145 ± 2 kJ/mol
barrier: 236 ± 2 kJ/mol

reactant: C=C/C(=C\C)C(C)S
product: C/C=C1\CCSC1C
reaction energy: -71 ± 2 kJ/mol
barrier: 252 ± 9 kJ/mol